Calculated barriers (gas phase, no zero-point energy; relative to separate molecules; closed-shell steps only; machine-learned potential)

Start: C/C=C/N=C(/CC)COC

| product | barrier (eV) | kind |
|---|---|---|
| CC[C@@]1(COC)N=C[C@@H]1C | 1.78 ± 0.03 | ring closure (ring of 4) |
| C=C(CC)N/C=C/C.C=O | 2.60 ± 0.03 | loss of formaldehyde |
| C=C/C=N/C(CC)COC | 3.97 ± 0.03 | [1,5] hydrogen shift |

---

Start: CC1(C)OC=C1[SiH3]

| product | barrier (eV) | kind |
|---|---|---|
| CC(C)=C([SiH3])C=O | 1.17 ± 0.02 | ring opening |
| C#C[SiH3].CC(C)=O | 2.96 ± 0.02 | retro-[2+2] cycloaddition |

---

Start: Cc1ncns1.N=C=C1NN1

| product | barrier (eV) | kind |
|---|---|---|
| CC1=NC(C2(C#N)NN2)NS1 | 0.54 ± 0.03 | addition |
| CC1=NCN(C2(C#N)NN2)S1 | 1.10 ± 0.04 | addition |
| CC1=NC(C(=N)C2=NN2)NS1 | 1.21 ± 0.03 | addition |
| C(NCc1ncns1)=C1NN1 | 1.94 ± 0.09 | addition |

---

Start: CC(=S)C(=S)/N=C\C(=O)O

| product | barrier (eV) | kind |
|---|---|---|
| C[C]SC(N=C=S)C(=O)O | 1.48 ± 0.03 | [2,3] sigmatropic shift |
| CC(=S)C1=NC=C(O)OS1 | 1.61 ± 0.03 | ring closure (ring of 6) |
| CC#[S+].[O-]/C(O)=C\N=C=S | 1.87 ± 0.03 | dissociation |
| CC(=S)/C(=N/C=C=O)SO | 2.50 ± 0.03 | [1,5] shift of a group |
| C=C(S)C(=S)/N=C\C(=O)O | 2.66 ± 0.03 | [1,3] hydrogen shift |
| CC(=S)C1(SO)N=CC1=O | 3.19 ± 0.03 |  |
| CC(=S)C1N=CC(=O)OS1 | 3.37 ± 0.03 |  |

---

Start: CN1C(=O)C2=C1C2

| product | barrier (eV) | kind |
|---|---|---|
| C=C1[C]N(C)C1=O | 0.07 ± 0.02 | ring opening |
| C/N=C1\CC1=C=O | 0.59 ± 0.02 | ring opening |

---

Start: C=CNC(=C=O)CC

| product | barrier (eV) | kind |
|---|---|---|
| CCC1=C([O-])CC=[NH+]1 | 0.65 ± 0.02 | ring closure (ring of 5) |
| CCC#COCC=N | 2.41 ± 0.02 | [3,3] sigmatropic shift |
| C/C=N/C(=C=O)CC | 2.58 ± 0.02 | [1,3] hydrogen shift |
| CC=C=C=O.CC=N | 2.60 ± 0.02 |  |
| C=C/N=C/CC.[C-]#[O+] | 2.94 ± 0.02 | loss of carbon monoxide |

---

Start: C=C(CC)C(C)CBr

| product | barrier (eV) | kind |
|---|---|---|
| Br.C=C(C)C(=C)CC | 2.42 ± 0.03 | loss of hydrogen bromide |

---

Start: C=N/C(C(=C)C)=C(\C)CO

| product | barrier (eV) | kind |
|---|---|---|
| C=C(C)/C(=N/C)C(=C)CO | 1.71 ± 0.03 | [1,5] hydrogen shift |
| C=NC1=C(C)COCC1C | 2.79 ± 0.03 |  |

---

Start: NC1CN2SN12

| product | barrier (eV) | kind |
|---|---|---|
| NC1CN=S=N1 | 0.93 ± 0.09 | ring opening |
| NC1CN=[N+]1[S-] | 1.02 ± 0.09 | ring opening |
| NC1C[N+]([S-])=N1 | 1.12 ± 0.09 | ring opening |
| C=CN.N#S#N | 2.34 ± 0.02 |  |
| N=CCN1NS1 | 2.59 ± 0.02 |  |
| C=N/[N+]([S-])=C\N | 2.63 ± 0.09 |  |